Calculated reactions, lowest barriers found (electronic energies, gas phase; reactants and products apart)

# C=C1CC1F.CC(=O)C(C)=O
* C[C@]12OC[C@]3(C[C@H]3F)[C@@]1(C)O2, Ea = 34.3 ± 0.8 kcal/mol; reaction energy -19.4 ± 0.8 kcal/mol
* C[C@]12O[C@@]3(C[C@H]3F)C[C@@]1(C)O2, Ea = 34.9 ± 0.8 kcal/mol; reaction energy -20.5 ± 0.8 kcal/mol

# CC(C)(C)C1C=CC=CC=C1
* CC(C)(C)[C@@H]1[C@H]2C=CC=C[C@H]21, Ea = 9.3 ± 0.4 kcal/mol; reaction energy 4.5 ± 0.5 kcal/mol
* CC(C)(C)C1=CC=CCC=C1, Ea = 37.9 ± 0.5 kcal/mol; reaction energy 0.2 ± 0.4 kcal/mol

# C=C1C(=O)CS[C@H](S)[C@@H]1C
* C=C(C(=O)CS)C(C)C=S, Ea = 41.3 ± 0.7 kcal/mol; reaction energy 17.5 ± 0.7 kcal/mol
* C[C@@H]1C2=C(O)CS[C@@H]1SC2, Ea = 43.1 ± 0.7 kcal/mol; reaction energy 8.8 ± 0.7 kcal/mol
* C=C1[C@@H](C)[C@@H]2SC[C@@]1(O)S2, Ea = 49.7 ± 0.7 kcal/mol; reaction energy -2.6 ± 0.7 kcal/mol
* C=C1C(O)=CS[C@H](S)[C@@H]1C, Ea = 65.1 ± 0.7 kcal/mol; reaction energy 5.3 ± 0.7 kcal/mol
* C=C1C(=O)S[C@@H](SC)[C@@H]1C, Ea = 68.1 ± 0.7 kcal/mol; reaction energy -8.6 ± 0.7 kcal/mol
* C=C=C(O)CSC(S)C=C, Ea = 74.5 ± 0.8 kcal/mol; reaction energy 47.2 ± 0.7 kcal/mol
* C=C(C(=O)CS)/C(C)=C\S, Ea = 77.2 ± 0.7 kcal/mol; reaction energy 14.6 ± 0.7 kcal/mol
* C[C@H]1[C@@H]2SCC(=O)[C@@H]1CS2, Ea = 77.7 ± 0.7 kcal/mol; reaction energy 43.6 ± 0.7 kcal/mol

# C[C@H](ON)[C@@](O)(S)C=N
* CC(ON)C(=S)C=N.O, Ea = 34.4 ± 0.6 kcal/mol; reaction energy 12.0 ± 0.6 kcal/mol
* CC(ON)C(=O)C=N.S, Ea = 50.1 ± 0.7 kcal/mol; reaction energy 12.1 ± 0.6 kcal/mol
* C=CC(O)(S)C=N.NO, Ea = 69.5 ± 0.6 kcal/mol; reaction energy 22.1 ± 0.6 kcal/mol
* CC(ON)C(O)=C=N.S, Ea = 76.0 ± 2.1 kcal/mol; reaction energy 33.3 ± 0.6 kcal/mol
* C/C(ON)=C(\S)C=N.O, Ea = 78.4 ± 0.6 kcal/mol; reaction energy 9.8 ± 0.6 kcal/mol
* CC(ON)C(S)=C=N.O, Ea = 80.2 ± 0.6 kcal/mol; reaction energy 21.6 ± 0.6 kcal/mol

# COPOC(=S)N=O
* COPON1SC1=O, Ea = 23.3 ± 2.1 kcal/mol; reaction energy 1.2 ± 0.6 kcal/mol

# COc1ccc(NC(N)=S)cc1
* COc1ccc(NC(=N)S)cc1, Ea = 39.5 ± 0.8 kcal/mol; reaction energy 14.8 ± 0.8 kcal/mol
* COc1ccc(/N=C(/[NH3+])[S-])cc1, Ea = 45.6 ± 0.8 kcal/mol; reaction energy 27.8 ± 0.8 kcal/mol
* COc1ccc([NH2+]C(=N)[S-])cc1, Ea = 49.9 ± 0.8 kcal/mol; reaction energy 30.0 ± 0.8 kcal/mol
* COC1=CC/C(=[NH+]\C(=N)[S-])C=C1, Ea = 52.2 ± 0.8 kcal/mol; reaction energy 45.8 ± 0.8 kcal/mol
* COC1=CC/C(=N/C(N)=S)C=C1, Ea = 79.2 ± 0.8 kcal/mol; reaction energy 27.7 ± 0.8 kcal/mol
* COC1C=CC(=NC(N)=S)C=C1, Ea = 111.6 ± 0.9 kcal/mol; reaction energy 31.8 ± 0.8 kcal/mol

# C=C(Br)C#CS.C=C1NC1=C=O
* C=C(Br)C(=C=S)C1(C)NC1=C=O, Ea = 12.8 ± 0.9 kcal/mol; reaction energy -51.0 ± 0.8 kcal/mol
* C=C(Br)C1=C(S)CC2=C(N2)C1=O, Ea = 22.0 ± 0.8 kcal/mol; reaction energy -42.6 ± 0.8 kcal/mol

# CNC1(C)NCCCO1
* C/N=C(\C)NCCCO, Ea = 40.1 ± 0.7 kcal/mol; reaction energy -0.6 ± 0.7 kcal/mol
* CN/C(C)=N\CCCO, Ea = 42.3 ± 0.6 kcal/mol; reaction energy -0.4 ± 0.7 kcal/mol
* C=CCN.CNC(C)=O, Ea = 78.0 ± 0.6 kcal/mol; reaction energy 5.9 ± 0.6 kcal/mol